[1,2] shift of a group, calculated (electronic energies, gas phase; closed-shell steps only)

reaction energy, barrier in kJ/mol
- CC[C@@]1(C)SS[C@@H]1C → CCC1(C)C(C)S1=S: 43 ± 2, 185 ± 9
- CP[C@@H](Br)[C@H](C)Br → CC(Br)C=[PH](C)Br: 29 ± 2, 194 ± 2
- CNC/N=C(\OC)SC → CNCN([C]SC)OC: 265 ± 3, 376 ± 3
- N=C1C=C=C2NC2O1 → N=C1C=C2[C]NC2O1: -63 ± 2, 112 ± 2
- C[C@@H]1CCNO[C@H]1O → CC1CC[NH+]([O-])C1O: 80 ± 2, 259 ± 9
- CCOSC(C)OCC → C[CH-][S+](OCC)OCC: 129 ± 3, 273 ± 3
- CNOC(C)(O)C#N → C[NH+]([O-])C(C)(O)C#N: 61 ± 2, 399 ± 2
- C[C@@H]1[C@H]2SP[C@H]([C@H]2O)C1(C)C → CC1C2C(O)C([PH]2=S)C1(C)C: 49 ± 3, 326 ± 9
- CCCCC([SiH3])(Br)SC → CCCC[C-]([SiH3])[S+](C)Br: 81 ± 3, 147 ± 3
- CCC1C(=O)C(C)=NN1C=S → CC[C@@H]1C(=O)C(C)=[N+]=N[C@@H]1[S-]: 265 ± 9, 318 ± 4